Computed activation energies (gas phase, electronic energies; relative to separate molecules; closed-shell steps only; machine-learned potential)

reaction, barrier (kcal/mol)
C#CCC(=O)SCOC(F)(F)F >> C#CC=C=O.FC(F)(F)OCS  65.1 ± 0.8
C#CCC(=O)SCOC(F)(F)F >> C#C/C=C(/O)SCOC(F)(F)F  66.2 ± 0.8
C#CCC(=O)SCOC(F)(F)F >> FC(F)(F)OCSc1ccco1  68.8 ± 0.8
C#CCC(=O)SCOC(F)(F)F >> C#C/C=C(\O)SCOC(F)(F)F  70.1 ± 0.8
C#CCC(=O)SCOC(F)(F)F >> FC(F)(F)OCSC1C=C=CO1  76.1 ± 0.8
C#CCC(=O)SCOC(F)(F)F >> C=C1CC(=O)SC1OC(F)(F)F  77.4 ± 2.2
O=C(C[SiH3])SCC1CO1 >> O=C1C[SiH2]OCCCS1  59.8 ± 0.6
O=C(C[SiH3])SCC1CO1 >> O=C(C[SiH3])S/C=C/CO  60.4 ± 0.6
O=C(C[SiH3])SCC1CO1 >> CC(=O)CSC(=O)C[SiH3]  60.5 ± 2.1
O=C(C[SiH3])SCC1CO1 >> O=CCCSC(=O)C[SiH3]  61.0 ± 2.1
O=C(C[SiH3])SCC1CO1 >> O/C(=C\[SiH3])SCC1CO1  63.5 ± 0.6
O=C(C[SiH3])SCC1CO1 >> O=CC[SiH2]SCC1CO1  65.5 ± 0.6
C1=CCC=C1.N#CCc1ccc[nH]1 >> C1=C[C@@H]2C[C@H]1C(Cc1ccc[nH]1)=N2  24.1 ± 0.9
C1=CCC=C1.N#CCc1ccc[nH]1 >> N#C/C=C1/C=C[C@H]([C@H]2C=CCC2)N1  32.7 ± 0.9